Calculated barriers (gas phase, no zero-point energy; relative to separate molecules; closed-shell steps only; machine-learned potential, ±0.7 kcal/mol)

Reactant: C#CC(OC)(OC)C(C)N
Product: C=C=C(OC)C(C)N.C=O
Barrier: 46.0 kcal/mol

Reactant: C#CC(OC)(OC)C(C)N
Product: C=C=C(OC)OC.CC=N
Barrier: 52.2 kcal/mol

Reactant: C#CC(OC)(OC)C(C)N
Product: COC1=C[C@]1(OC)[C@H](C)N
Barrier: 68.3 kcal/mol

Reactant: C#CC(OC)(OC)C(C)N
Product: C=C1NC(C)C1(OC)OC
Barrier: 71.6 kcal/mol

Reactant: C#CC(OC)(OC)C(C)N
Product: COC1(OC)C=CNC1C
Barrier: 80.1 kcal/mol

---

Reactant: CC1(NN)ONC(=S)O1
Product: C[C@]12NN[C@](S)(NO1)O2
Barrier: 47.6 kcal/mol

Reactant: CC1(NN)ONC(=S)O1
Product: C/C(=N/N)OC(=S)NO
Barrier: 48.6 kcal/mol

---

Reactant: O=COC(=O)CN(C=O)CS
Product: O=CN1CSC(=O)C1.O=CO
Barrier: 26.8 kcal/mol

Reactant: O=COC(=O)CN(C=O)CS
Product: O=C=CN(C=O)CS.O=CO
Barrier: 41.0 kcal/mol

Reactant: O=COC(=O)CN(C=O)CS
Product: O=CO/C(O)=C\N(C=O)CS
Barrier: 72.7 kcal/mol

---

Reactant: CC1(/N=C/S)CNO1
Product: CC1(NC=S)CNO1
Barrier: 30.4 kcal/mol

---

Reactant: CCC1=N[C@H](O)[C@H](N)[C@H]1C
Product: CCC(=N)[C@H](C)[C@@H](N)C=O
Barrier: 48.9 kcal/mol

Reactant: CCC1=N[C@H](O)[C@H](N)[C@H]1C
Product: CCC1=NC(O)C=C1C.N
Barrier: 58.6 kcal/mol

Reactant: CCC1=N[C@H](O)[C@H](N)[C@H]1C
Product: CCC1=C(C)C(N)C=N1.O
Barrier: 61.2 kcal/mol

Reactant: CCC1=N[C@H](O)[C@H](N)[C@H]1C
Product: C/C=C1/N[C@H](O)[C@H](N)[C@H]1C
Barrier: 73.4 kcal/mol

Reactant: CCC1=N[C@H](O)[C@H](N)[C@H]1C
Product: CC[C@@H](/N=C/O)[C@H](C)C=N
Barrier: 76.2 kcal/mol

---

Reactant: CCNC#CC#N
Product: C=C.N#CC=C=N
Barrier: 49.8 kcal/mol

Reactant: CCNC#CC#N
Product: C=C.N#CC#CN
Barrier: 76.8 kcal/mol

Reactant: CCNC#CC#N
Product: CCN=C=C=C=N
Barrier: 81.4 kcal/mol

Reactant: CCNC#CC#N
Product: CC1NC1=C=C=N
Barrier: 98.8 kcal/mol

---

Reactant: C/C(N)=C/OP.C/C(S)=C(\N)Cl
Product: CC(=S)[C@](N)(Cl)[C@@H](OP)[C@@H](C)N
Barrier: 27.6 kcal/mol

---

Reactant: CON1COC(O)C=C1C
Product: C=O.CC1=NCOC(O)C1
Barrier: 33.7 kcal/mol

Reactant: CON1COC(O)C=C1C
Product: C=O.CO/N=C(C)/C=C/O
Barrier: 35.7 kcal/mol

Reactant: CON1COC(O)C=C1C
Product: CON(CO)/C(C)=C\C=O
Barrier: 48.2 kcal/mol

Reactant: CON1COC(O)C=C1C
Product: C=C1C=COCN1OC.O
Barrier: 70.0 kcal/mol